Calculated relative energies of isomers, kcal/mol (electronic energies, gas phase; best shapes found)

CC1(CS)NCS1  0.0
C/C(CS)=[NH+]/C[S-]  11.9 ± 0.5
C/C(CS)=[NH+]\C[S-]  14.4 ± 0.5
C=[NH+]C(C)([S-])CS  17.6 ± 0.5

C[C@@H]1[C@@H]2COP[C@]12C  0.0
C[C@H](C=C=O)[C@@H](C)P  14.1 ± 0.6
C[C@@H]1[C@H](C=O)[C@]1(C)P  17.6 ± 0.6
CC(=P)C(C)/C=C/O  20.2 ± 0.6
C=C(P)C(C)/C=C/O  22.3 ± 0.6
C=CC(C)(P)/C=C/O  23.4 ± 0.6
C[C@@H]1/C(=C/O)[C@]1(C)P  35.3 ± 0.6

C[C@@]12CC[C@@H](C1)PC2  0.0
CC1=CCC(C)PC1  9.4 ± 0.6
C=CPCC(C)C=C  36.3 ± 0.6

O=C/C=C/COO  0.0
O=CCC1COO1  7.2 ± 0.3
OC=C=CCOO  24.9 ± 0.3
OOCC1C=CO1  26.1 ± 0.3